Computed reactions and their energies (gas phase, electronic energies; reactants and products apart; closed-shell steps only)

product, reaction energy (eV)

# C[C@@]12[C@H](O)[C@H]1[C@@]2(C)O
CC(=O)[C@]1(C)C[C@H]1O	-1.31 ± 0.02
CC(=O)[C@H]1[C@H](C)[C@@H]1O	-1.32 ± 0.02

---

# CNC(=O)[C@@H]1C[C@@]1(C)F
C=C(F)C/C=C(\O)NC	0.86 ± 0.03
C=C(F)CCC(=O)NC	-0.23 ± 0.03

---

# CC#CNC(F)(CS)[SiH2]O
CC#CNC1([SiH2]O)CS1.F	0.49 ± 0.03  (loss of hydrogen fluoride)
C[C@@H]1[C]N[C@](F)([SiH2]O)CS1	0.21 ± 0.03
CC=C=N.O[SiH2]/C(F)=C\S	0.68 ± 0.03
CC=C=N.O[SiH2]/C(F)=C/S	0.47 ± 0.03
C=S.CC#CNC(F)[SiH2]O	1.39 ± 0.03

---

# CC1=CN(S)C1.N#CC1=CCS1
CC1=CN(S)C1/N=C/C1=CCS1	-0.47 ± 0.04  (addition)

---

# CCCC(C=O)(CN)C(N)=S
CCCC(C=O)(CN)C(=N)S	0.61 ± 0.03  ([1,3] hydrogen shift)
CCC[C@@]1(CN)C(=N)S[C@H]1O	0.60 ± 0.03
C=CC.NC/C(C=O)=C(/N)S	1.47 ± 0.03  (loss of propene)
C=O.CC/C=C(/CN)C(N)=S	1.44 ± 0.03  (loss of formaldehyde)
C=O.CCCC1(CN)SC1=N	2.14 ± 0.03  (loss of formaldehyde)

---

# CCCP1CCCO1
CC/C=[P+](/[O-])CCC	0.46 ± 0.02
CC/C=P/CCCO	1.36 ± 0.02
C=CCP(O)CCC	0.33 ± 0.02
C1=POCC1.CCC	1.00 ± 0.02
CCCPCCC=O	0.90 ± 0.02

---

# C/N=C(\C)[C@@H]1CCC[C@@]1(C)Br
C=C(Br)CCC/C=C(/C)NC	1.02 ± 0.03

---

# CC[C@@H]1C[C@@H](C)[C@@](C)(CC)N1
C=CCC(CC)[NH2+][C-](C)CC	3.56 ± 0.03